Isomers, calculated energies in kJ/mol (gas phase, no zero-point energy; best shapes found; machine-learned potential)

isomer,energy
O=C(/C=C(/O)CO)Cc1cccs1,0
O/C=C(O)/C=C(\O)Cc1cccs1,28 ± 4
[O-]C(=C/C(O)CO)/C=C1\C=CC=[S+]1,224 ± 9

---

isomer,energy
CNN(COC)C(C)=S,0
C=C(S)N(COC)NC,85 ± 3
CNN(COC)C1CS1,87 ± 3
C=C([S-])[NH+](COC)NC,143 ± 3

---

isomer,energy
C/C=C(/C=C(\O)CC)C(C)=O,0
C=C(O)/C(=C\C(=O)CC)CC,5 ± 2
C=C(O)/C(=C/C)CC(=O)CC,6 ± 2
CC/C(O)=C/C1(C(C)=O)CC1,29 ± 2
CC/C(O)=C/C1(CC)CC1=O,103 ± 2

---

isomer,energy
COC1=NCCC1ON,0
C=C1ONCNC1OC,75 ± 3
C=NC(OC)C(=C)ON,127 ± 3

---

isomer,energy
O=C(/C=C/O)CC1CCC1,0
O=C/C=C(/O)CC1CCC1,5 ± 2
O=C1C[C@H](O)[C@H]1C1CCC1,34 ± 2
O/C=C/C(O)=C/C1CCC1,49 ± 2

---

isomer,energy
CC(=N)C/C=N/O,0
C/C(N)=C\C=[NH+]\[O-],38 ± 2
CC(=N)C(C)N=O,64 ± 2
C[C@]1(N)C[C@@H]1N=O,108 ± 2

---

isomer,energy
C/C=C(\O)C(=O)C=N,0
CCC(=O)C(=O)C=N,0
C/C=C(/O)C(=O)C=N,24 ± 2
CCC(=O)C(O)=C=N,44 ± 2
C/C=C1\OC(N)C1=O,49 ± 2
CCC(=O)C1(O)C=N1,91 ± 2
CC/C(O)=C(\[O-])C#[NH+],198 ± 9

---

isomer,energy
FC(F)(F)c1ccc(C2=CCC=C2)cc1,0
FC(F)(F)c1ccc(C2C=CC=C2)cc1,19 ± 4
FC(F)(F)c1ccc([C@@H]2[C@H]3C=C[C@H]32)cc1,207 ± 4

---

isomer,energy
C/C(C=O)=C/C(=N)C(=N)S,0
C/C(=C/C(=N)C=N)C(=O)S,3 ± 3
C/C(=C/C(=N)C#N)C(O)S,7 ± 3
CC1=CC(C=N)=NOC1S,112 ± 3
CC1=CC(=C=N)NOC1S,213 ± 3
C[C@]12CC(=C=N)NO[C@H]1S2,237 ± 3
C/C(C=S)=C/C(=C=N)NO,254 ± 3

---

isomer,energy
N=C(C=O)/C=C\C=O,0
O=CC1=NOCC=C1,94 ± 2
O=CC1=CC=CON1,120 ± 2
O=CC1=NC1/C=C\O,125 ± 2
O=CC1=CCC2ON12,152 ± 2
C=C/C=C(/C=O)N=O,187 ± 2